Isomers by computed energy, kcal/mol (electronic energies, gas phase; best shapes found; from a machine-learned potential)

isomer,energy
Cc1ccc(C2NC(=O)NC2=O)cc1,0.0
Cc1ccc(CNC(=O)N=C=O)cc1,14.9 ± 1.0
Cc1ccc(C(N=C=O)C(N)=O)cc1,16.2 ± 1.0
Cc1ccc(C2N=C(O)NC2=O)cc1,16.4 ± 1.0
Cc1ccc([C@]23NC(=O)N[C@H]2O3)cc1,32.4 ± 1.0

---

isomer,energy
C/C=C(/N)C(=O)NCBr,0.0
N[C@]1(C=O)C[C@H]1NCBr,27.2 ± 0.6
CC(NCBr)C(N)=C=O,27.3 ± 0.6

---

isomer,energy
N#CCCC1NC[SiH2]O1,0.0
N#CCCC(=O)NC[SiH3],15.8 ± 0.6
N=C1CC/C(=N/C[SiH3])O1,29.2 ± 0.6
N#CC/C=C(/O)NC[SiH3],43.8 ± 0.6
N=C=CCC(=O)NC[SiH3],45.2 ± 0.6

---

isomer,energy
CNC(=O)/C(F)=C\CCl,0.0
C=CC(F)(Cl)C(=O)NC,2.4 ± 0.7
CNC1(Cl)OCC=C1F,18.4 ± 0.6
C/N=C(Cl)/C(F)=C\CO,23.9 ± 0.7

---

isomer,energy
O=c1cc(CCO)[nH]c(=O)[nH]1,0.0
O=C1CC(CCO)=[NH+]C([O-])=N1,42.0 ± 0.8
O=C1C=C(CCO)N=C([O-])[NH2+]1,44.5 ± 0.8

---

isomer,energy
C[C@@H]1C=CC(=O)S[C@H]1O,0.0
C[C@H]1[C@H](O)S[C@H]1C=C=O,26.2 ± 0.6
C[C@H](C=C=C=O)[C@H](O)S,44.2 ± 0.6

---

isomer,energy
O=C1CCCN1CC1CC1,0.0
C=CCC(=O)NCC1CC1,16.4 ± 0.7
C=CCC(=O)N1CC1CC,26.1 ± 0.7

---

isomer,energy
OC1=NCN=C1F,0.0
OC1=NC=NC1F,6.7 ± 0.5
OC1=NN2CC12F,70.5 ± 0.5
O=C=C(F)N1CN1,81.1 ± 0.5
OC1=C(F)N2CN12,90.4 ± 0.5

---

isomer,energy
N=C1CC/C1=C(\Cl)C=O,0.0
C=C(Cl)C1=CC/C1=N\O,36.6 ± 2.1
C=C(Cl)C(=C)C(=C)N=O,48.9 ± 2.1
[O-][N+]1=C2CCC2=C(Cl)C1,49.7 ± 2.1
C=C(Cl)C1=C(N=O)CC1,52.1 ± 2.1
Cl[C@]12C[C@]13CCC3=NO2,52.9 ± 2.1

---

isomer,energy
CC1C(=S)CSC1(C)C,0.0
CC1=C(S)CSC1(C)C,0.1 ± 0.6
CC1C(S)=CSC1(C)C,1.0 ± 0.6
CC(C)C(C)C(=S)C=S,19.2 ± 0.6
C=C(C)C(C)C(=S)CS,19.8 ± 0.7
C=C(C)SC/C(S)=C\C,25.1 ± 0.6
C=CC(C)(C)SCC=S,26.2 ± 0.6
CC1=C([S-])C[SH+]C1(C)C,44.2 ± 0.6